Calculated reactions, lowest barriers found (gas phase, electronic energies; machine-learned potential, ±0.6 kcal/mol)

From CC/C(C=N)=C(\N)O
  CC/C(=C/N)C(N)=O   barrier 0.5 kcal/mol; reaction energy -12.3 kcal/mol
  CCC(C=N)C(=N)O   barrier 75.1 kcal/mol; reaction energy +8.4 kcal/mol